Loss of ketene, calculated barrier and reaction energy (electronic energies, gas phase; products apart; closed-shell steps only; from a machine-learned potential, ±2 kJ/mol)

barrier, reaction energy in kJ/mol
- CC(=O)/N=C/OC(C)=O → C=C=O.CC(=O)NC=O: 140, 48
- CC(=O)C/C=N/C(=O)CS → C=C=O.C=CNC(=O)CS: 203, 85
- C=NC(=O)CC=O → C=C=O.CN=C=O: 207, 27
- CC(C)/C=N/C(=O)CC=O → C=C=O.CC(C)CN=C=O: 214, 45
- CC(=O)O/C=C\Cl → C=C=O.O/C=C\Cl: 286, 140
- CC(=O)N/C=C\Cl → C=C=O.N=CCCl: 347, 173